Calculated reactions, lowest barriers found (gas phase, no zero-point energy; ±0.7 kcal/mol)

{
  "reactant": "B[C@H]1NOC2=C(Cl)O[C@H]1S2",
  "reactions_kcal_mol": [
    {
      "product": "O=C1[S+]2[BH2-]C3NC1(Cl)OC32",
      "reaction_energy": -101,
      "barrier": 7
    }
  ]
}